Isomers by computed energy, kJ/mol (gas phase, electronic energies; best shapes found)

| isomer | energy |
|---|---|
| CCB(Cl)CC(N)CC | 0 |
| CCCC(N)B(Cl)CC | 23 ± 3 |
| CCCB(Cl)C(N)CC | 24 ± 3 |
| CCC[B-](Cl)(C=[NH2+])CC | 49 ± 3 |

| isomer | energy |
|---|---|
| C=C1NC[C@@H](C)C[C@@H]1C | 0 |
| C=C[C@@H](C)C[C@H](C)C=N | 65 ± 3 |
| C=NC(=C)C(C)CCC | 84 ± 3 |
| C=C1[NH2+]C[C-](C)CC1C | 324 ± 3 |

| isomer | energy |
|---|---|
| CCC(CF)C(=O)NC | 0 |
| CCC(CF)/C(O)=N\C | 63 ± 3 |
| CC/C(CF)=C(/O)NC | 108 ± 3 |
| CC/C(CF)=C(\[O-])[NH2+]C | 173 ± 3 |

| isomer | energy |
|---|---|
| C/C=C\C1=C(C)C1 | 0 |
| C=C1C/C1=C/CC | 9 ± 1 |
| CC/C=C\C1=CC1 | 22 ± 1 |